Isomers by computed energy, kJ/mol (electronic energies, gas phase; best shapes found; ±2 kJ/mol)

| isomer | energy |
|---|---|
| O=C=C1C=NC1=O | 0 |
| [C-]#[N+]C(=C=O)C=O | 19 |
| O=C=C1N=CC1=O | 53 |
| O=C=C=NC=C=O | 106 |
| O=C=C1N2[C]C12O | 352 |

---

| isomer | energy |
|---|---|
| CC/N=C(/C)C#N | 0 |
| C=C(C#N)NCC | 15 |
| C/C=N/C(C)=C=N | 110 |
| C=NC(C)=C=NC | 154 |
| CC(=C=N)N1CC1 | 197 |

---

| isomer | energy |
|---|---|
| C=C=C(Cl)C(=C)C | 0 |
| C=C(C)C#CCCl | 4 |
| CC(C)=C=C=CCl | 32 |
| CC1=CC/1=C/CCl | 82 |

---

| isomer | energy |
|---|---|
| C[C@@H]1C=C(C#N)CO[C@]1(N)F | 0 |
| CC/C=C(/C#N)COC(=N)F | 68 |
| CC(/C=C(/C#N)CO)C(=N)F | 79 |
| CC(/C=C(/C#N)CO)=C(\N)F | 92 |

---

| isomer | energy |
|---|---|
| C[C@@]1(CF)C[C@@H]1/N=N/S | 0 |
| C[C@@]1(CF)C[C@@H]1NN=S | 10 |
| CC1(CF)C=[NH+]N([S-])C1 | 31 |

---

| isomer | energy |
|---|---|
| CC(N)(F)/C(C=O)=C\CS | 0 |
| C[C@@](N)(F)[C@H]1[C@@H]2CS[C@H]1O2 | 35 |
| C[C@@](N)(F)C1=CO[C@H]1CS | 87 |
| C[C@]1(F)[NH2+][C@H](CS)/C1=C\[O-] | 160 |